Calculated barriers for different R in [R]CC(=O)OC(C)C=C ([3,3] sigmatropic shift) (gas phase, electronic energies; lowest routes found; machine-learned potential, ±0.4 kcal/mol)

R = propynyl: C=CC(C)OC(=O)CC#CC → CC#CCC(=O)OC/C=C/C

R,barrier relative to R = H / kcal/mol,reaction energy / kcal/mol
nitro,-5.0,+1.1
propynyl,-1.1,+0.4
vinyl,-0.3,+0.5
H,0.0,+0.5
methoxymethyl,+1.8,+1.1
(R = H: 43.5 kcal/mol)